O=CCF with 15 partners: lowest computed barriers found (gas phase, no zero-point energy; relative to separate molecules)

| partner | products | barrier (kcal/mol) | reaction energy (kcal/mol) |
|---|---|---|---|
| trimethylphosphine | CP(C)(C)(F)CC=O | 46.4 ± 0.6 | -25.1 ± 0.6 |
| methyl vinyl ether | COC(C)O/C=C/F | 37.2 ± 0.6 | -8.9 ± 0.6 |
| dimethylamine | CN(C)C(O)CF | 18.1 ± 0.5 | -18.0 ± 0.5 |
| methylenetrimethylphosphorane | CP(C)(C)(C)O/C=C/F | 9.6 ± 0.6 | -15.8 ± 0.6 |
| N,N-dimethylvinylamine | CN(C)[C@H]1C[C@@H](CF)O1 | 21.7 ± 0.6 | -11.6 ± 0.6 |
| aniline | N=C1C=CC=C[C@H]1[C@H](O)CF | 24.9 ± 0.8 | 6.5 ± 0.8 |
| nitrone | CN1COC(CF)O1 | 4.5 ± 0.6 | -21.1 ± 0.6 |
| isoprene | C=CC(C)(C)O/C=C/F | 37.1 ± 0.6 | -4.0 ± 0.6 |
| ethanol | CCOC(O)CF | 28.1 ± 0.5 | -16.1 ± 0.5 |
| hydrogen fluoride | OC(F)CF | 36.9 ± 0.3 | -13.3 ± 0.3 |
| water | OC(O)CF | 34.9 ± 0.4 | -13.1 ± 0.3 |
| ozone | FCC1OOOO1 | 16.1 ± 0.6 | 4.2 ± 0.6 |
| pyrrole | FC[C@H]1O[C@H]2C=C[C@@H]1N2 | 23.4 ± 0.6 | 9.2 ± 0.6 |
| 1-methoxybutadiene | CO[C@H]1C=CC[C@H](CF)O1 | 18.5 ± 0.7 | -31.6 ± 0.7 |
| 2-methoxybutadiene | COC1=CCOC(CF)C1 | 22.9 ± 0.7 | -27.8 ± 0.7 |